Calculated relative energies of isomers, kJ/mol (gas phase, electronic energies; best shapes found; ±3 kJ/mol)

| isomer | energy |
|---|---|
| C[C@@H]1C(=N)SC(C)(C)[C@@]1(Cl)Br | 0 |
| C/C(C(=N)Cl)=C(\Br)C(C)(C)S | 98 |
| CC(=C=N)C(Cl)(Br)C(C)(C)S | 150 |

| isomer | energy |
|---|---|
| CCC(=N)C(C)(C)C(C)F | 0 |
| C/C=C(/N)C(C)(C)C(C)F | 34 |
| C/[C-]=C(/[NH3+])C(C)(C)C(C)F | 316 |